Calculated relative energies of isomers, kcal/mol (gas phase, no zero-point energy; best shapes found; ±0.6 kcal/mol)

| isomer | energy |
|---|---|
| C/C([O-])=C/C(=O)Cc1ccco1 | 0 |
| CC(=O)C/C([O-])=C/c1ccco1 | 4 |
| C/C=C(\[O-])C(=O)Cc1ccco1 | 17 |
| C=C([O-])CC(=O)Cc1ccco1 | 19 |
| CC(=O)[C@@H]1C(=O)CC2=C[CH-][C@@H]1O2 | 54 |
| CC(=O)[C@@H]1C(=O)C[C-]2OC=C[C@H]21 | 55 |

| isomer | energy |
|---|---|
| C=C/C(F)=N/S | 0 |
| C=C/C(F)=[NH+]\[S-] | 11 |
| C=C=C(F)NS | 32 |

| isomer | energy |
|---|---|
| CC(=O)C1(C)CC(F)=C1F | 0 |
| C[C@@]1(C2=C(F)[C@@H](F)C2)CO1 | 22 |
| CO/C(C)=C1/CC(F)=C1F | 23 |
| COC(C)C1=CC(F)=C1F | 65 |

| isomer | energy |
|---|---|
| O/N=C/N=C=CCl | 0 |
| O=NCN=C=CCl | 18 |
| ON1CN1C#CCl | 54 |

| isomer | energy |
|---|---|
| C/C=C(CC)/C(=N\C)C(Cl)Cl | 0 |
| C/C=C(\CC)C(NC)=C(Cl)Cl | 0 |
| C=C/C(CC)=C(\NC)C(Cl)Cl | 2 |
| C=[NH+][C-](/C(=C/C)CC)C(Cl)Cl | 24 |

| isomer | energy |
|---|---|
| CC1=CC(F)C(C)=CC1 | 0 |
| C[C@@H]1C(F)=C[C@]2(C)C[C@H]12 | 15 |
| C[C@@H]1C=C[C@@]2(C)[C@@H]1[C@H]2F | 20 |

| isomer | energy |
|---|---|
| O=c1ccc(=O)so1 | 0 |
| O=C1C=C=C(O)SO1 | 48 |
| O=C1C=C=C(O)OS1 | 53 |

| isomer | energy |
|---|---|
| C/C=C1/OC(C)(C)C1(C)OC | 0 |
| COC(C)=C=C(C)C(C)(C)O | 4 |
| CC#CC(C)(OC)C(C)(C)O | 6 |

| isomer | energy |
|---|---|
| CN(COBr)C1OCCCO1 | 0 |
| CC[N+]([O-])(Br)C1OCCCO1 | 19 |
| CCN(OBr)C1OCCCO1 | 22 |

| isomer | energy |
|---|---|
| C=C([SiH2][SiH3])C(S)SBF | 0 |
| FCC12[BH2-][S+]([SiH2][SiH2]1)C2S | 25 |
| FCC(BS)(C=S)[SiH2][SiH3] | 30 |
| FC[C@@]1([SiH2][SiH3])BS[C@H]1S | 31 |
| BSC(S)/C(=C/F)[SiH2][SiH3] | 46 |
| BSC(S)/C(CF)=[SiH]\[SiH3] | 63 |